Calculated start, saddle point and product (electronic energies, gas phase; ±3 kJ/mol)

C[C@]1(F)C=C(N)[C@]1(C)S → C/C(S)=C(N)\C=C(/C)F (ring opening)

Reactant (Å):
C 1.78 -1.43 -0.38
C 0.40 -0.88 -0.61
F -0.41 -1.97 -0.97
C 0.23 0.32 -1.50
C -0.26 1.09 -0.51
N -0.58 2.41 -0.32
C -0.28 -0.01 0.52
C -1.66 -0.50 0.94
S 0.65 0.32 2.05
H 1.77 -2.17 0.42
H 2.47 -0.63 -0.12
H 2.12 -1.90 -1.30
H 0.46 0.48 -2.54
H -1.17 2.61 0.46
H -0.76 2.96 -1.14
H -2.17 0.26 1.54
H -1.58 -1.41 1.54
H -2.25 -0.72 0.06
H 1.67 0.97 1.49

Transition state (Å), 129 kJ/mol above it:
C 0.35 -2.13 0.18
C 1.11 -0.85 0.27
F 2.40 -1.06 -0.13
C 0.90 0.23 1.15
C -0.29 0.78 0.72
N -1.30 1.34 1.48
C -0.44 0.42 -0.65
C 0.48 0.91 -1.74
S -2.06 0.10 -1.30
H 0.29 -2.48 -0.85
H -0.66 -2.01 0.56
H 0.87 -2.89 0.77
H 1.58 0.57 1.92
H -1.81 2.10 1.05
H -1.07 1.52 2.44
H 0.62 0.15 -2.51
H 1.45 1.18 -1.33
H 0.05 1.80 -2.23
H -2.62 -0.26 -0.14

Product (Å), at -14 kJ/mol:
C 1.08 -1.95 -0.02
C 1.56 -0.74 0.69
F 2.84 -0.87 1.09
C 0.93 0.40 0.97
C -0.46 0.70 0.59
N -1.31 0.97 1.67
C -0.91 0.68 -0.68
C -0.07 0.47 -1.90
S -2.62 1.00 -1.02
H 1.57 -2.04 -0.99
H 0.00 -1.88 -0.18
H 1.31 -2.83 0.57
H 1.46 1.13 1.56
H -2.04 1.64 1.46
H -0.82 1.20 2.52
H -0.28 -0.50 -2.37
H 0.99 0.51 -1.66
H -0.27 1.23 -2.65
H -3.13 0.29 -0.01

Changing bonds at start, saddle and product (Å; atoms numbered as listed): C2–C7 1.58, 2.20, 3.16


CS/C=C/N=[N+]=[N-] → CSC1C=N1.N#N (loss of nitrogen)

Reactant (Å):
C 0.26 -0.32 0.36
C -0.32 -0.96 -0.65
N -1.27 -1.98 -0.40
N -1.74 -2.52 -1.41
N -2.23 -3.10 -2.24
S 1.55 0.82 0.08
C 0.97 2.22 1.06
H -0.02 -0.55 1.38
H -0.07 -0.75 -1.69
H 0.83 1.92 2.10
H 0.04 2.61 0.65
H 1.74 2.97 1.01

Transition state (Å), 123 kJ/mol above it:
C 0.06 -0.02 0.03
C -0.69 -0.51 -1.02
N -0.49 -1.81 -1.26
N -1.84 -2.45 -1.95
N -2.21 -3.13 -2.75
S 0.60 1.62 0.06
C 1.19 1.71 1.76
H 0.47 -0.72 0.75
H -1.23 0.15 -1.69
H 0.38 1.53 2.46
H 1.58 2.71 1.90
H 1.98 0.98 1.92

Product (Å), at -113 kJ/mol:
C -0.33 0.28 0.45
C -0.85 -0.34 -0.75
N 0.19 -0.93 -0.37
N -2.64 -2.50 -2.95
N -3.01 -3.46 -3.32
S 0.54 1.81 0.38
C 1.85 1.43 1.55
H -0.75 0.02 1.42
H -1.58 -0.39 -1.54
H 1.44 1.20 2.53
H 2.48 2.32 1.63
H 2.45 0.60 1.19

Changing bonds at start, saddle and product (Å; atoms numbered as listed): N3–N4 1.24, 1.65, 4.14; C1–N3 2.38, 2.27, 1.55